Computed reactions and barriers (electronic energies, gas phase; products apart; machine-learned potential, ±0.03 eV)

C[C@:1]([C@](O)(CN)PN)([NH2:2])[OH:3]>>C[C:1](C(O)(CN)PN)=[O:3].[NH3:2]
broken C1-N2, O3-H4; formed N2-H4
barrier 1.73 eV; ΔE +0.26 eV

C[C@](N)(O)[C@@:1](CN)([OH:2])[PH:3]N>>CC(N)(O)[C:1](CN)=[PH:3](N)[OH:2]
broken C1-O2; formed O2-P3
barrier 2.89 eV; ΔE -0.14 eV

C[C@](N)(O)[C@:1](O)([CH2:2][NH2:3])[PH:4]N>>C[C@](N)(O)[C@@H:1](O)[CH:2]=[NH:3].N[PH2:4]
broken C1-P4, C2-H5, N3-H6; formed C1-H5, P4-H6
barrier 3.66 eV; ΔE +0.92 eV

C[C@:1](N)(O)[C@:2](CN)(PN)[OH:3]>>C[CH:1](N)O.NC[C:2](PN)=[O:3]
broken C1-C2, O3-H4; formed C1-H4
barrier 3.95 eV; ΔE +0.67 eV